Loss of chloride, calculated (electronic energies, gas phase; products in contact; closed-shell steps only; ±0.7 kcal/mol)

(reaction energy, barrier; kcal/mol)
- C=C1CC(C)(C)[C@@H](N)[C@@H](Cl)O1 → C=C1CC(C)(C)C([NH3+])[C]O1.[Cl-]: 58.4, 71.5
- C[C@@H]1C[C@@H](Cl)N[C@H](SCN)O1 → CC1CC[NH+]=C(SCN)O1.[Cl-]: 0.6, 47.1
- CC[C@@]1(N)C[C@]1(O)Cl → C=C(O)C(=[NH2+])CC.[Cl-]: -11.5, 24.2
- C=C(Cl)CC(C=O)CO → C=C1CC(CO)C=[O+]1.[Cl-]: 36.1, 56.1